[1,2] shift of a group, calculated (electronic energies, gas phase; closed-shell steps only; machine-learned potential)

(reaction energy, barrier; kJ/mol)
- C#CCc1c[n+](C)[c-]n1C → C#CCC1=C/C(=N\C)N1C: 81 ± 3, 370 ± 3
- C=C(C)C(Br)PC → C=C(C)C=[PH](C)Br: 21 ± 2, 155 ± 2
- BC[C@H](C)C[C@@H](S)Cl → BCC(C)C[CH-][SH+]Cl: 135 ± 2, 197 ± 2
- CPC1(Br)CC1(C)C → C[PH](Br)=C1CC1(C)C: 57 ± 2, 191 ± 3
- C=NOS/C(CC)=N\C → C=NS(=O)/C(CC)=N\C: -97 ± 3, 100 ± 9
- CPNNC(C)=C=C(C)SC → CSC(C)=C=C(C)N[PH](C)=N: -125 ± 3, 204 ± 9
- N[C@]1(C=S)C[C@H]1Cl → [NH2+]=C1[C@H]([S-])C[C@H]1Cl: 80 ± 2, 98 ± 2
- F[C@H]1C2=CO[C@H]1O2 → F[C@@H]1[C@@H]2O[C][C@H]1O2: -101 ± 2, 24 ± 2
- N=C[Si@H]1CCC[C@H](O)[C@]1(F)Br → [CH]N[Si@H]1CCC[C@H](O)[C@]1(F)Br: 111 ± 3, 146 ± 3
- CC1=C(CN)C=C=NC1O → CC1=C(CN)C=[C-]/[N+]1=C/O: 33 ± 3, 209 ± 9